Lowest calculated barriers found (gas phase, no zero-point energy; reactants and products apart; machine-learned potential)

O=C=C(O)S.OC=C=S

| product | barrier (kcal/mol) | reaction energy (kcal/mol) | kind |
|---|---|---|---|
| O=C1S/C(=C\O)C1(O)S | 2.2 ± 0.6 | -57.5 ± 0.6 | [2+2] cycloaddition |
| O=C(C(O)=S)/C(S)=C/O | 8.2 ± 0.6 | -65.1 ± 0.6 | addition |
| O=C(S)C(=O)C(O)C=S | 24.4 ± 0.6 | -60.2 ± 0.6 | addition |

BC.CC(Cl)c1ccncc1

| product | barrier (kcal/mol) | reaction energy (kcal/mol) | kind |
|---|---|---|---|
| CB[C@H]1C=NC=C[C@@H]1[C@H](C)Cl | 17.6 ± 0.8 | -1.2 ± 0.8 | addition |
| CBc1cnccc1C(C)Cl.[H][H] | 20.4 ± 0.8 | -2.0 ± 0.8 |  |
| CBCl.CCc1ccncc1 | 37.7 ± 0.8 | -39.0 ± 0.8 |  |
| BC[C@H]1C=C([C@@H](C)Cl)CC=N1 | 55.7 ± 0.8 | 8.6 ± 0.8 | addition |
| BC[C@H]1C=C([C@H](C)Cl)CC=N1 | 56.5 ± 0.8 | 8.7 ± 0.8 | addition |
| CBC1(C(C)Cl)C=CNC=C1 | 58.6 ± 0.9 | -6.5 ± 0.8 | addition |

C#CC(C)Cl.C#N

| product | barrier (kcal/mol) | reaction energy (kcal/mol) | kind |
|---|---|---|---|
| CC(Cl)=C=CC=N | 33.1 ± 0.5 | -13.8 ± 0.5 | addition |
| CC=C=C/N=C\Cl | 42.9 ± 0.5 | -11.0 ± 0.5 |  |
| C=NC=C=C(C)Cl | 43.0 ± 0.5 | -4.8 ± 0.5 | addition |

CC[C@H]1CC[C@H](O)S1

| product | barrier (kcal/mol) | reaction energy (kcal/mol) | kind |
|---|---|---|---|
| CCC(S)CCC=O | 47.6 ± 0.6 | 11.2 ± 0.6 |  |
| CCC1CC=CS1.O | 67.5 ± 0.6 | 13.4 ± 0.6 | loss of water |
| CCC(O)CCC=S | 71.4 ± 0.6 | 18.4 ± 0.6 |  |
| CC/C=C/CC(O)S | 75.5 ± 0.6 | 18.9 ± 0.6 |  |
| CC/C=C\CC(O)S | 84.2 ± 2.1 | 20.8 ± 0.6 |  |
| CCC(CC)SC=O | 93.1 ± 0.6 | 4.3 ± 0.6 |  |
| C[C@H]1CC[C@H](O)SC1 | 93.5 ± 0.6 | -0.5 ± 0.6 |  |